[3,3] sigmatropic shift, calculated (gas phase, no zero-point energy; closed-shell steps only; ±0.6 kcal/mol)

barrier, reaction energy in kcal/mol
- C=CCC(=S)C(=C)C=N → C=CCCC(=C=S)C=N: 30.6, +0.2
- C#CC(O)(/C=C/OC)ON=C → C#C/C(O)=C/C(CN=O)OC: 35.1, +6.0
- C=C=NC(C#CSN)CC → CCC=C=C(CC#N)SN: 20.5, -31.7
- C#CC(=C)N/C(O)=C/Cl → C=C=C=CC(Cl)C(=N)O: 34.1, -6.2
- C=CC(=N)SC=C=O → N=C=CCC(=O)C=S: 45.3, +10.9
- C=C(C)SC(C)C(C)=O → C/C=C(\C)OCC(C)=S: 44.0, +16.7
- C#CC(CF)OC=S → O=CSC=C=CCF: 33.9, -13.7
- C=C[C@](C)(F)[C@@H](N)C=S → C/C(F)=C\CS/C=C\N: 27.7, -6.0
- C#CC1(C)CCN=CO1 → CC1=C=CN(C=O)CC1: 49.3, +4.3
- C=NN(C=S)CC=O → C=COS/C=N/N=C: 63.0, +30.1
- C/C=C/C(O)(NC=S)OC → CO/C(O)=C\C(C)SC=N: 41.6, +11.5
- CSC(N)C(=O)CN1C=CC1 → C=C(O[C@H]1C=NC1)[C@H](N)SC: 56.5, +8.9